Lowest calculated barriers found (gas phase, electronic energies; products apart; closed-shell steps only; from a machine-learned potential)

Start: O=C(O)C(COC(F)(F)F)C(=O)O

| product | barrier (kJ/mol) | reaction energy (kJ/mol) | kind |
|---|---|---|---|
| O=C=O.OC(O)=CCOC(F)(F)F | 137 ± 4 | +65 ± 4 | loss of carbon dioxide |
| O=C1OC(O)(O)C1COC(F)(F)F | 215 ± 4 | +101 ± 4 |  |
| O.O=C=C(COC(F)(F)F)C(=O)O | 300 ± 4 | +125 ± 4 | loss of water |
| O=C(O)CCOC(F)(F)F.O=C=O | 307 ± 4 | -38 ± 4 | loss of carbon dioxide |
| O=C(O)[C@@H]1[C@@H](OC(F)(F)F)C1(O)O | 367 ± 4 | +145 ± 4 |  |

Start: CSC(CC(C)(C)C)C(=O)O

| product | barrier (kJ/mol) | reaction energy (kJ/mol) | kind |
|---|---|---|---|
| CC(C)(C)/C=C/C(=O)O.CS | 278 ± 9 | +79 ± 3 | loss of methanethiol |
| CSCCC(C)(C)C.O=C=O | 307 ± 3 | -22 ± 3 | loss of carbon dioxide |
| CSC(=C=O)CC(C)(C)C.O | 321 ± 3 | +142 ± 3 | loss of water |

Start: CC(CC#N)C(=O)O

| product | barrier (kJ/mol) | reaction energy (kJ/mol) | kind |
|---|---|---|---|
| CC1CC(=N)OC1=O | 265 ± 2 | +6 ± 2 |  |
| C=C=N.C=CC(=O)O | 288 ± 2 | +210 ± 2 |  |
| CCCC#N.O=C=O | 323 ± 2 | -24 ± 2 | loss of carbon dioxide |
| CC(CC#N)=C(O)O | 323 ± 2 | +103 ± 2 | [1,3] hydrogen shift |
| CC(=C=O)CC#N.O | 340 ± 2 | +165 ± 2 | loss of water |
| O=C(O)C1C[C]NC1 | 385 ± 2 | +163 ± 2 |  |
| CC(C=C=N)C(=O)O | 392 ± 2 | +113 ± 2 |  |
| CC1(C(=O)O)CC1=N | 423 ± 2 | +153 ± 2 |  |

Start: O=C(O)C(CC(F)(F)F)B(O)O

| product | barrier (kJ/mol) | reaction energy (kJ/mol) | kind |
|---|---|---|---|
| OB(O)O/C(O)=C\CC(F)(F)F | 148 ± 4 | +9 ± 4 | [1,3] shift of a group |
| O=C=CCC(F)(F)F.OB(O)O | 173 ± 4 | +99 ± 4 |  |
| OB1OC(O)(O)C1CC(F)(F)F | 211 ± 4 | +121 ± 4 |  |
| OB(O)C(CC(F)(F)F)=C(O)O | 280 ± 4 | +65 ± 4 | [1,3] hydrogen shift |
| O.O=C=C(CC(F)(F)F)B(O)O | 310 ± 4 | +128 ± 4 | loss of water |
| F.O=C(O)C(C=C(F)F)B(O)O | 314 ± 4 | +129 ± 4 | loss of hydrogen fluoride |

Start: C=C(C)CC(F)C(=O)O

| product | barrier (kJ/mol) | reaction energy (kJ/mol) | kind |
|---|---|---|---|
| CC1(C)CC(F)C(=O)O1 | 211 ± 3 | -44 ± 3 |  |
| C[C@@]1(O)CC(=O)[C@H](F)C1 | 273 ± 3 | +5 ± 3 |  |
| C[C@@H]1COC(=O)[C@@H](F)C1 | 280 ± 3 | -11 ± 3 |  |
| CC1=CC(F)C(O)(O)C1 | 298 ± 3 | +9 ± 3 |  |
| CC1(C)CC1(F)C(=O)O | 304 ± 9 | +20 ± 3 |  |
| C[C@@H]1COC(=O)[C@H](F)C1 | 304 ± 3 | -13 ± 3 |  |
| C[C@@]12CO[C@]1(O)[C@@H](F)C2 | 316 ± 3 | +148 ± 3 |  |
| C=C(C)CC(F)=C=O.O | 351 ± 3 | +204 ± 3 | loss of water |
| CC1=C[C@@H](F)[C@H](O)OC1 | 402 ± 3 | +54 ± 3 |  |

Start: C=CCC(C(=O)O)C(F)F

| product | barrier (kJ/mol) | reaction energy (kJ/mol) | kind |
|---|---|---|---|
| C[C@@H]1C[C@H](C(F)F)C(=O)O1 | 228 ± 3 | -54 ± 3 |  |
| C=CCO/C(O)=C\C(F)F | 231 ± 3 | +149 ± 3 | [3,3] sigmatropic shift |
| C=CC/C(=C\F)C(=O)O.F | 270 ± 3 | +71 ± 3 | loss of hydrogen fluoride |
| OC1(O)CC=CC1C(F)F | 303 ± 3 | +20 ± 3 |  |
| CC1CC(C(F)F)=C(O)O1 | 313 ± 3 | +40 ± 3 |  |
| C=CCC(=C(O)O)C(F)F | 319 ± 3 | +84 ± 3 | [1,3] hydrogen shift |
| C=CCCC(F)F.O=C=O | 325 ± 3 | -30 ± 3 | loss of carbon dioxide |
| C=CCC(=C=O)C(F)F.O | 343 ± 3 | +156 ± 3 | loss of water |